Calculated reactions and barriers (electronic energies, gas phase; products apart; closed-shell steps only; machine-learned potential)

reactant: Cn1ccc(=[O:1])[cH:2]c1
product: CN1C=CC([OH:1])=[C:2]=C1
bonds: broken C2–H3; formed O1–H3
barrier: 61 ± 1 kcal/mol
reaction energy: 41 ± 1 kcal/mol

reactant: C[n:2]1cc[c:1](=O)[cH:4][cH:3]1
product: C/[N:2]=C/C=[C:1]=O.[CH:3]#[CH:4]
bonds: broken C1–C4, N2–C3
barrier: 100 ± 1 kcal/mol
reaction energy: 77 ± 1 kcal/mol

reactant: Cn1c[cH:1]c(=O)[cH:2]c1
product: C[N+]1=C[CH2:1]C([O-])=[C:2]=C1
bonds: broken C2–H3; formed C1–H3
barrier: 106 ± 1 kcal/mol
reaction energy: 75 ± 1 kcal/mol

---

reactant: O=c1ccn([CH:1]2[CH2:2][O:3]2)cc1
product: O=c1ccn([CH2:1][CH:2]=[O:3])cc1
bonds: broken C1–O3, C2–H4; formed C1–H4
barrier: 52 ± 1 kcal/mol
reaction energy: -19 ± 1 kcal/mol

reactant: O=c1ccn([CH:1]2[CH2:2][O:3]2)cc1
product: O=c1ccn([C:1]([CH3:2])=[O:3])cc1
bonds: broken C1–H4, C2–O3; formed C2–H4
barrier: 61 ± 2 kcal/mol
reaction energy: -39 ± 1 kcal/mol

reactant: O=c1cc[n:2]([CH:3]2[CH2:4][O:5]2)c[cH:1]1
product: O=C1C=C[N:2]=C[CH:1]1[CH2:4][CH:3]=[O:5]
bonds: broken N2–C3, C4–O5; formed C1–C4
barrier: 70 ± 1 kcal/mol
reaction energy: -10 ± 1 kcal/mol

reactant: O=[c:1]1cc[n:2](C2CO2)[cH:3][cH:4]1
product: O=[C:1]=C/C=[N:2]/C1CO1.[CH:3]#[CH:4]
bonds: broken C1–C4, N2–C3
barrier: 95 ± 1 kcal/mol
reaction energy: 73 ± 1 kcal/mol

---

reactant: C[Si:3](C)(C)[n:2]1ccc(=O)[cH:1]c1
product: C[Si:3](C)(C)[CH:1]1C=[N:2]C=CC1=O
bonds: broken N2–Si3; formed C1–Si3
barrier: 55 ± 1 kcal/mol
reaction energy: 24 ± 1 kcal/mol

reactant: C[Si](C)(C)n1ccc(=[O:1])[cH:2]c1
product: C[Si](C)(C)N1C=CC([OH:1])=[C:2]=C1
bonds: broken C2–H3; formed O1–H3
barrier: 62 ± 1 kcal/mol
reaction energy: 43 ± 1 kcal/mol

reactant: C[Si](C)(C)n1c[cH:1]c(=O)[cH:2]c1
product: C[Si](C)(C)[N+]1=C[CH2:1]C([O-])=[C:2]=C1
bonds: broken C2–H3; formed C1–H3
barrier: 107 ± 1 kcal/mol
reaction energy: 78 ± 1 kcal/mol

---

reactant: c1cn(C2CC2)c[cH:2]c1=[O:1]
product: C1=CN(C2CC2)C=[C:2]=C1[OH:1]
bonds: broken C2–H3; formed O1–H3
barrier: 62 ± 1 kcal/mol
reaction energy: 42 ± 1 kcal/mol

reactant: O=c1ccn([CH:1]2[CH2:2][CH2:3]2)cc1
product: O=c1ccn([C:1]([CH3:2])=[CH2:3])cc1
bonds: broken C1–H4, C2–C3; formed C2–H4
barrier: 72 ± 2 kcal/mol
reaction energy: -9 ± 1 kcal/mol

reactant: O=[c:1]1cc[n:2](C2CC2)[cH:3][cH:4]1
product: O=[C:1]=C/C=[N:2]/C1CC1.[CH:3]#[CH:4]
bonds: broken C1–C4, N2–C3
barrier: 101 ± 1 kcal/mol
reaction energy: 77 ± 1 kcal/mol

reactant: O=c1[cH:1]cn(C2CC2)c[cH:2]1
product: [O-]C1=[C:1]=C[N+](C2CC2)=C[CH2:2]1
bonds: broken C1–H3; formed C2–H3
barrier: 107 ± 1 kcal/mol
reaction energy: 77 ± 1 kcal/mol

---

reactant: CC(C)n1ccc(=[O:1])[cH:2]c1
product: CC(C)N1C=CC([OH:1])=[C:2]=C1
bonds: broken C2–H3; formed O1–H3
barrier: 61 ± 1 kcal/mol
reaction energy: 41 ± 1 kcal/mol

reactant: C[CH:3]([n:1]1ccc(=O)[cH:2]c1)[CH3:4]
product: C[CH:3]=[CH2:4].O=C1C=C[N:1]=C[CH2:2]1
bonds: broken N1–C3, C4–H5; formed C2–H5
barrier: 67 ± 1 kcal/mol
reaction energy: 40 ± 1 kcal/mol

reactant: C[CH:2]([n:1]1ccc(=O)cc1)[CH3:3]
product: C[CH:2]=[CH2:3].O=c1cc[nH:1]cc1
bonds: broken N1–C2, C3–H4; formed N1–H4
barrier: 81 ± 1 kcal/mol
reaction energy: 22 ± 1 kcal/mol

reactant: CC(C)[n:2]1cc[c:1](=O)[cH:4][cH:3]1
product: CC(C)/[N:2]=C/C=[C:1]=O.[CH:3]#[CH:4]
bonds: broken C1–C4, N2–C3
barrier: 101 ± 1 kcal/mol
reaction energy: 77 ± 1 kcal/mol

reactant: CC(n1ccc(=O)[cH:1][cH:2]1)[CH3:3]
product: C[C@H]1N2C=CC(=O)[CH2:1][C@@H:2]2[CH2:3]1
bonds: broken C3–H4; formed C1–H4, C2–C3
barrier: 112 ± 1 kcal/mol
reaction energy: 21 ± 1 kcal/mol

---

reactant: C[P:3]([n:2]1ccc(=O)[cH:1]c1)[CH3:4]
product: C[P:3]=[CH2:4].O=C1C=C[N:2]=C[CH2:1]1
bonds: broken N2–P3, C4–H5; formed C1–H5
barrier: 65 ± 1 kcal/mol
reaction energy: 52 ± 1 kcal/mol

reactant: C[P:2]([n:1]1ccc(=O)cc1)[CH3:3]
product: C[P:2]=[CH2:3].O=c1cc[nH:1]cc1
bonds: broken N1–P2, C3–H4; formed N1–H4
barrier: 73 ± 1 kcal/mol
reaction energy: 35 ± 1 kcal/mol

reactant: CP(C)n1ccc(=O)[cH:2][cH:1]1
product: CP(C)N1C=CC(=O)[CH2:2][C:1]1
bonds: broken C1–H3; formed C2–H3
barrier: 75 ± 1 kcal/mol
reaction energy: 54 ± 1 kcal/mol

reactant: CP(C)[n:2]1cc[c:1](=O)[cH:4][cH:3]1
product: CP(C)/[N:2]=C/C=[C:1]=O.[CH:3]#[CH:4]
bonds: broken C1–C4, N2–C3
barrier: 100 ± 1 kcal/mol
reaction energy: 77 ± 1 kcal/mol

reactant: CP(C)n1c[cH:1]c(=O)[cH:2]c1
product: CP(C)[N+]1=C[CH2:2]C([O-])=[C:1]=C1
bonds: broken C1–H3; formed C2–H3
barrier: 110 ± 1 kcal/mol
reaction energy: 79 ± 1 kcal/mol

---

reactant: O=Cn1ccc(=[O:1])[cH:2]c1
product: O=CN1C=CC([OH:1])=[C:2]=C1
bonds: broken C2–H3; formed O1–H3
barrier: 64 ± 1 kcal/mol
reaction energy: 46 ± 1 kcal/mol

reactant: O=C[n:2]1cc[c:1](=O)[cH:4][cH:3]1
product: O=C/[N:2]=C/C=[C:1]=O.[CH:3]#[CH:4]
bonds: broken C1–C4, N2–C3
barrier: 99 ± 1 kcal/mol
reaction energy: 81 ± 1 kcal/mol

---

reactant: FC(F)n1ccc(=[O:1])[cH:2]c1
product: FC(F)N1C=CC([OH:1])=[C:2]=C1
bonds: broken C2–H3; formed O1–H3
barrier: 62 ± 1 kcal/mol
reaction energy: 43 ± 1 kcal/mol

reactant: O=[c:1]1cc[n:2](C(F)F)[cH:3][cH:4]1
product: O=[C:1]=C/C=[N:2]/C(F)F.[CH:3]#[CH:4]
bonds: broken C1–C4, N2–C3
barrier: 95 ± 1 kcal/mol
reaction energy: 74 ± 1 kcal/mol

---

reactant: O=c1ccn([NH2:2])[cH:1]c1
product: O=c1ccn([NH3+:2])[c-:1]c1
bonds: broken C1–H3; formed N2–H3
barrier: 76 ± 1 kcal/mol
reaction energy: 76 ± 1 kcal/mol

reactant: O=c1ccn([NH2:3])[cH:1][cH:2]1
product: O=C1C=CN2[CH:1]([CH2:2]1)[NH:3]2
bonds: broken N3–H4; formed C1–N3, C2–H4
barrier: 90 ± 1 kcal/mol
reaction energy: 28 ± 1 kcal/mol

reactant: N[n:2]1cc[c:1](=O)[cH:4][cH:3]1
product: N/[N:2]=C/C=[C:1]=O.[CH:3]#[CH:4]
bonds: broken C1–C4, N2–C3
barrier: 95 ± 1 kcal/mol
reaction energy: 72 ± 1 kcal/mol

---

reactant: O=C(Cn1ccc(=O)[cH:2][cH:1]1)[OH:3]
product: O=C1C=CN2CC(=O)[O:3][CH:1]2[CH2:2]1
bonds: broken O3–H4; formed C1–O3, C2–H4
barrier: 53 ± 1 kcal/mol
reaction energy: 8 ± 1 kcal/mol

reactant: O=c1ccn([CH2:1]C(O)=[O:2])cc1
product: O=c1ccn([CH:1]=C(O)[OH:2])cc1
bonds: broken C1–H3; formed O2–H3
barrier: 71 ± 1 kcal/mol
reaction energy: 22 ± 1 kcal/mol

reactant: O=c1cc[n:2]([CH2:3]C(O)=[O:4])c[cH:1]1
product: O=C1C=C[N:2]=C[CH:1]1[O:4]C(O)=[CH2:3]
bonds: broken N2–C3; formed C1–O4
barrier: 75 ± 1 kcal/mol
reaction energy: 46 ± 1 kcal/mol

---

reactant: CC(C)(C)n1ccc(=[O:1])[cH:2]c1
product: CC(C)(C)N1C=CC([OH:1])=[C:2]=C1
bonds: broken C2–H3; formed O1–H3
barrier: 62 ± 1 kcal/mol
reaction energy: 41 ± 1 kcal/mol

reactant: C[C:3](C)([n:2]1ccc(=O)[cH:1]c1)[CH3:4]
product: C[C:3](C)=[CH2:4].O=C1C=C[N:2]=C[CH2:1]1
bonds: broken N2–C3, C4–H5; formed C1–H5
barrier: 63 ± 1 kcal/mol
reaction energy: 36 ± 1 kcal/mol

reactant: CC(C)(C)[n:2]1cc[c:1](=O)[cH:4][cH:3]1
product: CC(C)(C)/[N:2]=C/C=[C:1]=O.[CH:3]#[CH:4]
bonds: broken C1–C4, N2–C3
barrier: 100 ± 1 kcal/mol
reaction energy: 77 ± 1 kcal/mol